Isomers, calculated energies in kcal/mol (gas phase, electronic energies; best shapes found; ±0.8 kcal/mol)

CC(CC#N)C(=S)/C=N/CN < C[C@@H](CC#N)[C@@H]1S/C1=N\CN < CC1CC(=N)SC1=C=NCN < CC(CC#N)C(S)=C=NCN < CC(CC#N)C([S-])=C=[NH+]CN < C[C@@H]1CC(=N)[C@]12S/C2=N\CN < C[C@@H]1CC(=N)[C@@]12S/C2=N\CN
0.0, 5.7, 8.4, 10.2, 22.4, 23.8, 24.1

---

CC1(F)CCCC(=O)C1(C)C < CC1(CF)CCC(=O)C1(C)C < CC(C)=C(O)CC/C(C)=C\F < CC(C)=C(O)CC/C(C)=C/F < C=C(CF)CCC(O)=C(C)C
0.0, 7.1, 35.0, 35.6, 37.6